Calculated reaction energies (electronic energies, gas phase; products apart; ±0.4 kcal/mol)

reactant: C([CH2:1]C[N:2]=[O:3])=[CH2:4]
product: C1=[CH:1]C[NH:2][O:3][CH2:4]1
bonds: broken C1-H5; formed N2-H5, O3-C4
reaction energy: -13.2 kcal/mol

reactant: C([CH2:1][CH2:2]N=[O:3])=[CH2:4]
product: C(=[CH2:1])[CH2:4][O:3]N=[CH2:2]
bonds: broken C1-C2; formed O3-C4
reaction energy: -4.1 kcal/mol

reactant: C([CH2:1]N=[O:2])[CH:3]=[CH2:4]
product: C1[CH:1]=N[O:2][CH:3]1[CH3:4]
bonds: broken C1-H5; formed O2-C3, C4-H5
reaction energy: -30.5 kcal/mol

reactant: O=[N:2][CH2:1]C[CH:3]=[CH2:4]
product: O=[N:2][CH2:4][CH:3]1C[CH2:1]1
bonds: broken C1-N2; formed C1-C3, N2-C4
reaction energy: 5.3 kcal/mol

reactant: C([CH2:1]N=[O:2])[CH:3]=[CH2:4]
product: C1[CH:1]=N[O:2][CH2:4][CH2:3]1
bonds: broken C1-H5; formed O2-C4, C3-H5
reaction energy: -25.0 kcal/mol

reactant: C=CC[CH2:1]N=[O:2]
product: C=CC/[CH:1]=N/[OH:2]
bonds: broken C1-H3; formed O2-H3
reaction energy: -16.1 kcal/mol


reactant: CC(C)C[CH:1](N=[O:2])[CH:3]1CC[CH2:4]1
product: C1C[CH:4]=[CH:3]1.CC(C)C/[CH:1]=N\[OH:2]
bonds: broken C1-C3, C4-H5; formed O2-H5
reaction energy: 14.3 kcal/mol

reactant: CC(C)C[CH:1](N=O)[CH:2]1CC[CH2:3]1
product: CC(C)C/[C:1](N=O)=[CH:2]\CC[CH3:3]
bonds: broken C1-H4, C2-C3; formed C3-H4
reaction energy: -10.8 kcal/mol

reactant: CC(C)CC(N=O)C1[CH2:1][CH2:2][CH2:3]1
product: CC(C)C[C@H](N=O)[C@H]([CH:1]=[CH2:2])[CH3:3]
bonds: broken C1-H4, C2-C3; formed C3-H4
reaction energy: -2.5 kcal/mol

reactant: C[CH:3](C)[CH2:1][CH:2](N=O)C1CCC1
product: C[CH2:3]C.O=N[C:2](C1CCC1)=[CH2:1]
bonds: broken C1-C3, C2-H4; formed C3-H4
reaction energy: 20.7 kcal/mol